Computed reactions and their energies (gas phase, electronic energies; products apart; from a machine-learned potential, ±0.03 eV)

product, reaction energy (eV)

Start: CC1=C=C(S)CCC1N
CC1=CC(=S)CCC1N	-2.01  ([1,3] hydrogen shift)
CC#CC(S)C/C=C/N	-0.24
CC1=C=C(S)CC=C1.N	0.60  (loss of ammonia)

---

Start: CC1(OCO)CC[SiH2]N1
C=O.CC1(O)CC[SiH2]N1	0.72  (loss of formaldehyde)
CC1=N[SiH2]CC1.OCO	0.72
CC(=O)CC[SiH2]NCO	0.01
C=C(CC[SiH2]N)OCO	0.64
C.OCOC1=N[SiH2]CC1	0.25  (loss of methane)
CC[SiH2]/N=C(/C)OCO	0.38

---

Start: C[SiH]1C=CN(CN)S1
C=N.C[SiH]1CC=NS1	0.80
C/[Si](S)=C/C=N/CN	0.74
C=N.C[SiH]1C=CNS1	1.00
C[Si]1([S-])CC=[N+]1CN	-0.79
C[SiH](S)/C=C\N=C\N	-0.50